Calculated start, saddle point and product (gas phase, no zero-point energy; ±3 kJ/mol)

C=CC(C)(Br)/C=C(\C)C=O → Br.C=C/C(C)=C/C(=C)C=O (loss of hydrogen bromide)

21
reactant, positions in Å
C -1.35 0.97 -2.81
C -0.63 0.04 -2.18
C -0.65 -0.23 -0.70
C -1.62 0.65 0.06
Br -1.29 -2.12 -0.54
C 0.76 -0.19 -0.17
C 1.18 -0.33 1.09
C 0.37 -0.66 2.30
C 2.65 -0.19 1.31
O 3.46 0.12 0.47
H -2.05 1.61 -2.29
H -1.26 1.10 -3.87
H 0.05 -0.58 -2.74
H -1.29 1.69 -0.01
H -1.66 0.37 1.11
H -2.62 0.56 -0.35
H 1.53 0.01 -0.91
H -0.49 -1.28 2.05
H 0.97 -1.21 3.02
H 0.00 0.24 2.80
H 2.99 -0.41 2.34

21
transition state, 139 kJ/mol above the reactant
C -1.47 0.90 -2.78
C -0.37 0.54 -2.10
C -0.27 0.55 -0.66
C -1.37 1.19 0.12
Br -1.68 -2.17 0.06
C 0.94 0.11 -0.13
C 1.20 -0.40 1.13
C 0.22 -0.81 2.08
C 2.59 -0.92 1.35
O 3.53 -0.64 0.64
H -2.37 1.25 -2.28
H -1.50 0.84 -3.86
H 0.49 0.17 -2.64
H -1.49 2.21 -0.25
H -1.16 1.24 1.18
H -2.31 0.67 -0.03
H 1.76 -0.00 -0.83
H -0.45 -1.57 1.42
H 0.62 -1.33 2.95
H -0.56 -0.11 2.36
H 2.71 -1.57 2.23

21
product, +31 kJ/mol relative to the reactant
C -1.31 1.20 -2.72
C -0.29 0.63 -2.07
C -0.19 0.50 -0.61
C -1.22 1.18 0.24
Br -2.08 -2.67 -0.19
C 0.85 -0.22 -0.12
C 1.15 -0.52 1.27
C 0.28 -0.74 2.27
C 2.59 -0.71 1.61
O 3.49 -0.66 0.80
H -2.16 1.62 -2.20
H -1.32 1.24 -3.80
H 0.52 0.21 -2.64
H -1.49 2.14 -0.19
H -0.86 1.34 1.25
H -2.13 0.58 0.29
H 1.58 -0.59 -0.83
H -1.00 -1.76 -0.45
H 0.65 -0.98 3.26
H -0.79 -0.72 2.13
H 2.79 -0.93 2.67

Changing bonds at start, saddle and product (Å; atoms numbered as listed): C3-Br5 2.00, 3.15, 3.71; C8-H18 1.09, 1.21, 3.17; Br5-H18 2.84, 1.93, 1.43


CC12CCN(C1)SC2 → CC1(CS)CC=NC1

19
reactant, positions in Å
C 0.32 0.53 1.89
C 0.10 0.27 0.41
C -1.05 -0.70 0.09
C -0.62 -1.33 -1.26
N 0.63 -0.63 -1.65
C 1.26 -0.43 -0.33
S 0.22 1.00 -2.12
C -0.10 1.55 -0.40
H 0.52 -0.40 2.42
H 1.18 1.19 2.04
H -0.55 1.00 2.34
H -2.00 -0.17 0.02
H -1.15 -1.45 0.87
H -0.38 -2.38 -1.14
H -1.36 -1.22 -2.05
H 2.16 0.18 -0.42
H 1.50 -1.40 0.11
H -1.11 1.95 -0.29
H 0.63 2.32 -0.12

19
transition state, 235 kJ/mol above the reactant
C 0.25 0.52 1.81
C 0.09 0.25 0.32
C -0.97 -0.82 0.04
C -0.47 -1.50 -1.23
N 0.97 -1.44 -1.23
C 1.35 -0.40 -0.29
S -0.40 1.61 -2.15
C -0.26 1.58 -0.36
H 0.49 -0.40 2.34
H 1.06 1.23 1.99
H -0.66 0.94 2.24
H -1.98 -0.41 -0.06
H -0.99 -1.54 0.86
H -0.81 -2.53 -1.37
H -0.80 -0.94 -2.12
H 2.00 0.32 -0.80
H 1.96 -0.87 0.49
H -1.18 1.99 0.08
H 0.54 2.30 -0.16

19
product, -11 kJ/mol relative to the reactant
C 0.25 0.43 1.83
C 0.03 0.16 0.34
C -1.01 -0.96 0.10
C -0.30 -1.85 -0.87
N 0.92 -1.59 -1.12
C 1.31 -0.42 -0.32
S -0.87 1.39 -2.07
C -0.38 1.47 -0.32
H 0.57 -0.48 2.34
H 1.03 1.18 1.97
H -0.66 0.79 2.30
H -1.95 -0.58 -0.31
H -1.24 -1.50 1.02
H -0.78 -2.70 -1.35
H 0.28 0.90 -2.54
H 1.81 0.30 -0.97
H 2.04 -0.74 0.42
H -1.26 1.88 0.18
H 0.42 2.21 -0.21

Changing bonds at start, saddle and product (Å; atoms numbered as listed): C4-H15 1.09, 1.10, 3.27; N5-S7 1.74, 3.47, 3.61; S7-H15 2.72, 2.58, 1.34


CC1=NCC[C@@](O)(Cl)[C@H]1N → CC1=NCCC(=O)C1N.Cl (loss of hydrogen chloride)

21
reactant, positions in Å
C 0.31 -0.50 2.55
C -0.20 -0.13 1.19
N -1.32 0.46 1.10
C -1.87 0.84 -0.19
C -1.23 0.17 -1.40
C 0.27 0.16 -1.27
O 0.91 -0.49 -2.32
Cl 0.85 1.88 -1.20
C 0.67 -0.56 0.01
N 2.08 -0.51 0.35
H -0.46 -0.29 3.28
H 1.22 0.05 2.79
H 0.57 -1.56 2.58
H -2.94 0.61 -0.17
H -1.79 1.92 -0.27
H -1.55 -0.88 -1.46
H -1.53 0.67 -2.32
H 0.67 -0.05 -3.14
H 0.44 -1.62 -0.18
H 2.62 -0.87 -0.42
H 2.36 0.46 0.46

21
transition state, 135 kJ/mol above the reactant
C 0.28 -0.63 2.56
C -0.22 -0.25 1.20
N -1.30 0.41 1.10
C -1.80 0.84 -0.19
C -1.26 0.07 -1.39
C 0.17 -0.21 -1.26
O 0.99 -0.22 -2.24
Cl 0.64 2.40 -1.75
C 0.66 -0.74 0.04
N 2.06 -0.46 0.30
H -0.48 -0.39 3.30
H 1.20 -0.08 2.79
H 0.53 -1.69 2.60
H -2.89 0.75 -0.17
H -1.55 1.89 -0.31
H -1.71 -0.94 -1.39
H -1.49 0.55 -2.34
H 0.84 0.69 -2.69
H 0.53 -1.83 0.00
H 2.65 -0.93 -0.37
H 2.22 0.54 0.17

21
product, +17 kJ/mol relative to the reactant
C 0.24 -1.02 2.61
C -0.19 -0.43 1.31
N -1.21 0.33 1.28
C -1.66 0.94 0.04
C -1.19 0.23 -1.24
C 0.28 0.04 -1.10
O 1.13 0.57 -1.79
Cl 0.11 2.55 -3.98
C 0.66 -0.82 0.09
N 2.07 -0.84 0.42
H -0.50 -0.78 3.37
H 1.22 -0.65 2.90
H 0.34 -2.10 2.52
H -2.75 0.96 0.06
H -1.33 1.98 0.04
H -1.67 -0.75 -1.30
H -1.43 0.81 -2.13
H 0.61 1.72 -3.11
H 0.36 -1.85 -0.16
H 2.59 -1.24 -0.35
H 2.41 0.11 0.50

Changing bonds at start, saddle and product (Å; atoms numbered as listed): C6-Cl8 1.82, 2.69, 3.82; O7-H18 0.96, 1.03, 1.83; Cl8-H18 2.75, 1.96, 1.30